Calculated relative energies of isomers, kcal/mol (gas phase, no zero-point energy; best shapes found)

isomer,energy
N/C=N/CSC=S,0.0
N=CN1CSCS1,1.1 ± 0.5
N/C=N\CSC=S,1.7 ± 0.5
CSN(C=N)C=S,5.3 ± 0.5
C1=NCSCSN1,7.7 ± 0.5
C=NSCSC=N,17.8 ± 0.5
C=[S+]N(C=N)C[S-],69.3 ± 2.1

isomer,energy
C#CC(N)(Cl)CC(C)=O,0.0
C=C1[C@@H](C(C)=O)[C@@]1(N)Cl,5.7 ± 0.6
C#CC(N)(Cl)/C=C(/C)O,10.2 ± 0.6
C=C(O)[C@@H]1C(=C)[C@@]1(N)Cl,13.8 ± 0.6

isomer,energy
CSCC(=O)C(=O)O,0.0
CS/C=C(/O)C(=O)O,3.4 ± 0.6
O=C1CSCC1(O)O,3.4 ± 0.6
CSCC1(O)OC1=O,28.5 ± 0.6

isomer,energy
O=C(F)CS,0.0
OC(F)C=S,19.9 ± 0.3
O[C@@H]1S[C@H]1F,26.0 ± 0.3
O/C=C\SF,31.6 ± 0.3
F[C@@H]1O[C@@H]1S,35.5 ± 0.3